Lowest calculated barriers found (gas phase, electronic energies; relative to separate molecules; ±0.8 kcal/mol)

C=C1PC1CC.C=C1[S+]2[BH2-]C12C
→ CCC1P=C1CCC1[S+]2[BH2-]C12C: energy change -34.7 kcal/mol; Ea = 26.6 kcal/mol
→ C=C1C(CC)P1CC1[S+]2[BH2-]C12C: energy change -35.9 kcal/mol; Ea = 72.8 kcal/mol